Calculated reactions, lowest barriers found (gas phase, electronic energies; products apart; ±0.6 kcal/mol)

{
 "reactant": "CCNC(F)=C(C)C",
 "reactions_kcal_mol": [
  {
   "product": "C=C.CC(C)C(=N)F",
   "barrier": 49.1,
   "reaction_energy": 9.9,
   "type": "loss of ethylene"
  },
  {
   "product": "CCN=C=C(C)C.F",
   "barrier": 50.8,
   "reaction_energy": 18.3,
   "type": "loss of hydrogen fluoride"
  },
  {
   "product": "C=C(C)/C(F)=N/CC.[H][H]",
   "barrier": 62.4,
   "reaction_energy": 22.9,
   "type": "loss of hydrogen"
  },
  {
   "product": "CC/N=C(\\F)C(C)C",
   "barrier": 63.1,
   "reaction_energy": -10.6,
   "type": "[1,3] hydrogen shift"
  },
  {
   "product": "C=C.CC(C)=C(N)F",
   "barrier": 79.0,
   "reaction_energy": 20.3,
   "type": "loss of ethylene"
  }
 ]
}